Calculated reactions, lowest barriers found (electronic energies, gas phase; products apart; closed-shell steps only; from a machine-learned potential)

C=C1C=C(S)C(C)(Br)S1

| product | barrier (kJ/mol) | reaction energy (kJ/mol) | kind |
|---|---|---|---|
| Br.C=C1C=C([S-])C(C)=[S+]1 | 104 ± 3 | 130 ± 9 | loss of hydrogen bromide |
| C=C(Br)/C(S)=C\C(C)=S | 310 ± 3 | 96 ± 3 |  |

CCC1CP(/C=N/PO)CS1

| product | barrier (kJ/mol) | reaction energy (kJ/mol) | kind |
|---|---|---|---|
| CC/C=C/P(/C=N/PO)CS | 318 ± 3 | 88 ± 3 |  |